Computed reactant, transition state and product (electronic energies, gas phase; ±0.6 kcal/mol)

Cc1[nH]c(=S)n(F)c1C → CC1=NC(F)([S-])[NH+]=C1C ([1,2] shift of a group)

16
reactant, positions in Å
C -0.953 1.668 0.811
C -0.040 0.705 0.146
N 1.227 1.077 -0.297
C 1.917 0.039 -0.858
S 3.383 0.041 -1.615
N 1.058 -0.996 -0.631
F 1.220 -2.186 -1.244
C -0.171 -0.620 -0.100
C -1.250 -1.603 0.159
H -0.538 2.015 1.758
H -1.133 2.538 0.180
H -1.910 1.194 1.014
H 1.614 2.004 -0.291
H -0.909 -2.388 0.832
H -1.580 -2.073 -0.766
H -2.099 -1.102 0.614

16
transition state, 18.4 kcal/mol above the reactant
C -0.884 1.550 0.889
C -0.009 0.654 0.099
N 1.216 1.029 -0.324
C 1.766 0.004 -1.080
S 3.100 0.126 -1.992
N 0.861 -1.086 -1.020
F 1.976 -1.632 0.397
C -0.219 -0.650 -0.347
C -1.363 -1.554 -0.055
H -0.564 1.545 1.932
H -0.836 2.573 0.522
H -1.914 1.206 0.850
H 1.650 1.929 -0.218
H -1.102 -2.227 0.761
H -1.591 -2.158 -0.930
H -2.253 -0.997 0.228

16
product, -17.1 kcal/mol relative to the reactant
C -0.898 1.459 0.920
C 0.080 0.548 0.287
N 1.279 0.860 -0.086
C 1.884 -0.227 -0.918
S 2.213 0.471 -2.464
N 0.857 -1.248 -0.889
F 2.964 -0.700 -0.205
C -0.147 -0.818 -0.208
C -1.416 -1.569 -0.015
H -1.308 0.999 1.818
H -0.448 2.412 1.183
H -1.729 1.637 0.235
H 1.720 1.769 -0.047
H -1.615 -1.730 1.045
H -1.341 -2.531 -0.512
H -2.260 -1.019 -0.431

Bond lengths, start to saddle to product (Å; atoms in order): N6-F7 1.35, 1.88, 2.28; C4-F7 2.36, 2.21, 1.38